Calculated reactions (electronic energies, gas phase; relative to separate molecules; machine-learned potential, ±0.9 kcal/mol)

reaction, barrier (kcal/mol)
C1COCN=N1.CC/C=N/SC -> CCC(NSC)N1COCC=N1 | 35.8
C1COCN=N1.CC/C=N/SC -> CCCN(SC)N1COCC=N1 | 44.4
C1COCN=N1.CC/C=N/SC -> C1=N[N-]COC1.CCC/N=[S+]/C | 44.6